Isomers by computed energy, kcal/mol (gas phase, no zero-point energy; best shapes found; ±0.6 kcal/mol)

isomer,energy
C/N=C(\C)CPNC,0.0
CNC1(C)CPN1C,4.2
C/N=P\C[C-](C)[NH2+]C,71.3

isomer,energy
COP1O[C@H](C)[C@@H](C)O1,0.0
C=CC(C)OP(O)OC,14.0
COP(C)OC(C)C=O,29.9